[R]CS(=O)(=O)Cl with methanol (addition): computed barriers for 9 substituents R (gas phase, electronic energies; relative to separate molecules; closed-shell steps only; lowest routes found; from a machine-learned potential, ±0.03 eV)

R = oxiranyl: CO.O=S(=O)(Cl)CC1CO1 → COS(=O)(O)(Cl)CC1CO1

| R | barrier relative to R = H (eV) | reaction energy (eV) |
|---|---|---|
| hydroxy | -0.23 | 1.20 |
| acetoxy | -0.04 | 1.28 |
| dihydroxyboryl | 0.82 | 2.02 |
| aminomethyl | 0.00 | 1.36 |
| 4-pyridyl | -0.05 | 1.28 |
| oxiranyl | -0.05 | 1.28 |
| 4-chlorophenyl | 0.32 | 1.57 |
| bromo | 0.26 | 1.47 |
| H | 0.00 | 1.33 |
(R = H: 1.76 eV)